Calculated reaction energies (gas phase, no zero-point energy; reactants and products apart; machine-learned potential, ±0.03 eV)

# C=C(C)C#N.O=C(Br)CCBr

| product | reaction energy (eV) |
|---|---|
| CC(C#N)(CBr)C(=O)CCBr | -0.68 |
| C=C(C)C(=N)O/C(Br)=C\CBr | 0.52 |
| C=C(C#N)COC(Br)CCBr | 0.18 |

* * *

# CBC.CC(C)(C)/C=C/C#N

| product | reaction energy (eV) |
|---|---|
| CB(C)/N=C\C=C\C(C)(C)C | -1.63 |
| CB(C)C(=N)/C=C/C(C)(C)C | -0.61 |
| C#N.CB(C)/C=C/C(C)(C)C | -0.15 |
| CBCC(C=C=N)C(C)(C)C | 0.32 |